Computed reactions, easiest found (electronic energies, gas phase; reactants and products apart; closed-shell steps only; from a machine-learned potential)

Start: ClCN1C=CS1.N=NC1OCO1
  ClCN1CC(NN=C2OCO2)S1   ΔE -33.9 ± 0.8 kcal/mol, Ea = 36.0 ± 0.9 kcal/mol  (addition)
Start: C=C(C)C(=O)/C(C)=C\N
  C=C(C)C(=O)C(C)C=N   ΔE 5.2 ± 0.6 kcal/mol, Ea = 66.3 ± 0.6 kcal/mol  ([1,3] hydrogen shift)
Start: CC1=CC[C@H]([C@@H]([SiH3])Cl)C1=O
  CC1=CC/C(=C\[SiH3])C1=O.Cl   ΔE 14.2 ± 0.7 kcal/mol, Ea = 53.8 ± 0.7 kcal/mol  (loss of hydrogen chloride)
  CC1=CCC(C[SiH2]Cl)C1=O   ΔE -40.9 ± 0.7 kcal/mol, Ea = 55.4 ± 0.7 kcal/mol
  CC1=CCC(C([SiH3])Cl)=C1O   ΔE 10.9 ± 0.7 kcal/mol, Ea = 74.6 ± 0.8 kcal/mol  ([1,3] hydrogen shift)
  CC1=CCC(C=[SiH2])C1=O.Cl   ΔE 36.6 ± 0.7 kcal/mol, Ea = 78.3 ± 2.1 kcal/mol  (loss of hydrogen chloride)
  CC1=C(O)[C@@H]([C@@H]([SiH3])Cl)C=C1   ΔE 15.7 ± 0.7 kcal/mol, Ea = 104.3 ± 0.7 kcal/mol  ([1,5] hydrogen shift)
  C/C(C=O)=C/C=C/C([SiH3])Cl   ΔE 23.5 ± 0.7 kcal/mol, Ea = 108.6 ± 0.7 kcal/mol
Start: C[C@]1(CCl)[C@H]2CO[C@@H]1C2
  C=C(C)C(CCl)CC=O   ΔE -14.3 ± 0.6 kcal/mol, Ea = 51.7 ± 0.6 kcal/mol
  C=C(C)[C@H]1CO[C@@H](Cl)C1   ΔE -17.4 ± 0.6 kcal/mol, Ea = 57.2 ± 0.6 kcal/mol
  C[C@@]1(CCl)C=C[C@@H]1CO   ΔE 2.3 ± 0.6 kcal/mol, Ea = 74.8 ± 0.6 kcal/mol
Start: CC(N)(F)C1=CC1
  CC(=N)C1=CC1.F   ΔE 12.4 ± 0.5 kcal/mol, Ea = 42.6 ± 0.5 kcal/mol  (loss of hydrogen fluoride)
  C=C(N)C1=CC1.F   ΔE 14.3 ± 0.5 kcal/mol, Ea = 46.6 ± 0.5 kcal/mol  (loss of hydrogen fluoride)
  CC(N)=C=CCF   ΔE -12.3 ± 0.5 kcal/mol, Ea = 63.4 ± 2.1 kcal/mol
  CC1(F)NC12CC2   ΔE -1.6 ± 0.5 kcal/mol, Ea = 78.0 ± 0.5 kcal/mol
  C=C(F)C1=CC1.N   ΔE 21.8 ± 0.5 kcal/mol, Ea = 79.1 ± 0.5 kcal/mol  (loss of ammonia)
  C#CC.CC(=N)F   ΔE -4.8 ± 0.5 kcal/mol, Ea = 79.5 ± 0.5 kcal/mol
  C1=CC1.CC(=N)F   ΔE 18.9 ± 0.5 kcal/mol, Ea = 89.9 ± 0.5 kcal/mol
  C.N=C(F)C1=CC1   ΔE 16.0 ± 0.5 kcal/mol, Ea = 107.2 ± 0.5 kcal/mol  (loss of methane)
Start: CCCCC(CC=O)OC
  CCCC/C=C/C=O.CO   ΔE 13.7 ± 0.4 kcal/mol, Ea = 52.9 ± 0.4 kcal/mol  (loss of methanol)
  C=CCCCC.COC=O   ΔE 4.7 ± 0.4 kcal/mol, Ea = 59.4 ± 0.4 kcal/mol
  CCCCC(/C=C/O)OC   ΔE 8.3 ± 0.4 kcal/mol, Ea = 68.7 ± 0.4 kcal/mol  ([1,3] hydrogen shift)
  C=C=O.CCCCCOC   ΔE 23.4 ± 0.4 kcal/mol, Ea = 72.2 ± 0.4 kcal/mol  (loss of ketene)
  C.CCCCC(=O)CC=O   ΔE -4.7 ± 0.4 kcal/mol, Ea = 89.2 ± 2.0 kcal/mol  (loss of methane)
Start: C#COC(C#N)OC
  COC=C=NC=C=O   ΔE -4.4 ± 0.6 kcal/mol, Ea = 30.5 ± 0.6 kcal/mol  ([3,3] sigmatropic shift)
  CC=C=O.N#CC=O   ΔE -30.3 ± 0.6 kcal/mol, Ea = 68.3 ± 0.7 kcal/mol
  C#COC=C=N.C=O   ΔE 43.2 ± 0.6 kcal/mol, Ea = 69.3 ± 0.6 kcal/mol  (loss of formaldehyde)
Start: C=NC/C(F)=C\N
  CN1CC1(F)C=N   ΔE 8.7 ± 0.5 kcal/mol, Ea = 43.2 ± 0.6 kcal/mol
  C#N.C=C(F)CN   ΔE 1.4 ± 0.5 kcal/mol, Ea = 46.5 ± 0.5 kcal/mol  (loss of hydrogen cyanide)
  N=CC1(F)CNC1   ΔE 2.1 ± 0.5 kcal/mol, Ea = 47.7 ± 0.5 kcal/mol
  C=NCC(F)C=N   ΔE -2.7 ± 0.5 kcal/mol, Ea = 88.8 ± 0.5 kcal/mol  ([1,3] hydrogen shift)
Start: C/C=C1\CSS1.O=NC1CCS1
  C[C@H](O/N=C1\CCS1)[C@@H]1CSS1   ΔE -37.2 ± 0.8 kcal/mol, Ea = 29.3 ± 0.8 kcal/mol  (addition)
  C=C[C@]1(N(O)[C@H]2CCS2)CSS1   ΔE -24.8 ± 0.8 kcal/mol, Ea = 33.0 ± 0.9 kcal/mol  (addition)
Start: CC(C)C1(C)PN2NN21
  CC(C)C1(C)[N-]N[N+]#[PH]1   ΔE -41.2 ± 0.6 kcal/mol, Ea = 24.0 ± 2.1 kcal/mol  (ring opening)
  CC(C)C1(C)P=NN1N   ΔE -28.9 ± 0.6 kcal/mol, Ea = 45.3 ± 0.7 kcal/mol
  CC(C)C1(C)P[NH+]2[N-]N21   ΔE 29.2 ± 0.6 kcal/mol, Ea = 54.1 ± 0.6 kcal/mol  ([1,2] hydrogen shift)
Start: O=C1CC(O)CON1F
  C=C(O)N(F)OCC=O   ΔE 18.9 ± 0.6 kcal/mol, Ea = 47.5 ± 0.6 kcal/mol
  O=CC(O)C/C(O)=N/F   ΔE -34.8 ± 0.6 kcal/mol, Ea = 57.8 ± 0.7 kcal/mol
  OC1=CC(O)CON1F   ΔE 10.0 ± 0.6 kcal/mol, Ea = 69.7 ± 0.7 kcal/mol  ([1,3] hydrogen shift)
  O=C(F)N1CC(O)CO1   ΔE -48.1 ± 0.6 kcal/mol, Ea = 76.8 ± 0.6 kcal/mol
  CC(=O)N(F)OCC=O   ΔE 7.5 ± 0.6 kcal/mol, Ea = 94.0 ± 0.6 kcal/mol
Start: CC[C@H](C)[C@@]1(C)N=C(F)CO1
  C=C(/N=C(/F)CO)C(C)CC   ΔE 16.3 ± 0.8 kcal/mol, Ea = 59.8 ± 0.8 kcal/mol
  CC[C@H](C)/C(C)=N/[C@@]1(F)CO1   ΔE 25.3 ± 0.8 kcal/mol, Ea = 61.9 ± 0.8 kcal/mol  ([1,3] shift of a group)
  CC[C@H](C)/C(C)=N\[C@]1(F)CO1   ΔE 25.4 ± 0.8 kcal/mol, Ea = 62.9 ± 0.8 kcal/mol  ([1,3] shift of a group)
  CC[C@H](C)/C(C)=N\[C@H](F)C=O   ΔE 11.6 ± 0.8 kcal/mol, Ea = 64.2 ± 0.8 kcal/mol
  CCC(C)/C(C)=N/C(F)=C\O   ΔE 14.6 ± 0.8 kcal/mol, Ea = 76.9 ± 0.8 kcal/mol
  CCC(C)/C(C)=N\C(F)=C/O   ΔE 15.6 ± 0.8 kcal/mol, Ea = 77.1 ± 0.8 kcal/mol
  CCCC.Cc1nc(F)co1   ΔE 10.6 ± 0.8 kcal/mol, Ea = 77.1 ± 0.8 kcal/mol
  C[C@H]1CCCC(F)=N[C@@]1(C)O   ΔE -8.2 ± 0.8 kcal/mol, Ea = 104.4 ± 0.8 kcal/mol